Calculated reactions, lowest barriers found (gas phase, electronic energies; products apart; ±0.6 kcal/mol)

Reactions of C=CN(N)C(NS)SC
  CS[C@@H]1NS[C@@H](C)N1N   Ea = 35.3 kcal/mol, ΔE -13.3 kcal/mol
  C/C=N\N.CS/C=N\S   Ea = 42.1 kcal/mol, ΔE 5.6 kcal/mol
  C=CN(N)C(S)NSC   Ea = 56.7 kcal/mol, ΔE 3.1 kcal/mol
  CSC=N.N/N=C/CS   Ea = 60.3 kcal/mol, ΔE -2.8 kcal/mol

---

Reactions of O=CC1=NCSC1=O
  O=Cc1[nH+]csc1[O-]   Ea = 49.0 kcal/mol, ΔE -5.5 kcal/mol
  O=C=C(C=O)/N=C\S   Ea = 56.4 kcal/mol, ΔE 26.6 kcal/mol
  O=C1SC=N/C1=C/O   Ea = 84.1 kcal/mol, ΔE -12.7 kcal/mol
  O=Cc1ncsc1O   Ea = 104.6 kcal/mol, ΔE -11.5 kcal/mol